Isomers, calculated energies in eV (gas phase, no zero-point energy; best shapes found; ±0.03 eV)

| isomer | energy |
|---|---|
| C=P1(O)CN(C)CCO1 | 0.00 |
| CN1CCOP(CO)C1 | 0.24 |
| C=P1(CO)OCCN1C | 0.53 |
| C=CN(C)CP(O)CO | 0.66 |
| CN(CC=O)CPCO | 1.49 |